Calculated barriers (electronic energies, gas phase; relative to separate molecules; closed-shell steps only)

reaction, barrier (kJ/mol)
C=CC1(N)C(=O)N=C1CN>>C=C/C(N)=C(/CN)N=C=O  85 ± 3
C=CC1(N)C(=O)N=C1CN>>C=C/C(N)=C(\CN)N=C=O  130 ± 3
C=CC1(N)C(=O)N=C1CN>>C[C@H]1NCC2=NC(=O)[C@@]21N  306 ± 3
C=CC1(OC(C)CC)CC1>>CC=C1CC1.CCC(C)=O  220 ± 2
C=CC1(OC(C)CC)CC1>>C=C=C(CC)OC(C)CC  250 ± 2
C=CC1(OC(C)CC)CC1>>C=C/C(=C\C)OC(C)CC  254 ± 9
C=CC1(OC(C)CC)CC1>>C=CC1(O)CC1.C=CCC  286 ± 2
C=CC1(OC(C)CC)CC1>>CCC1(C)CCC2(CC2)O1  406 ± 2
CC1=CC1CN.NC(=S)CF>>C[C@]1(S/C(N)=C/F)C[C@@H]1CN  99 ± 3
CC1=CC1CN.NC(=S)CF>>CC1=C(CN)[C@H]1[C@@](N)(S)CF  122 ± 3
CC1=CC1CN.NC(=S)CF>>C[C@]1(/C=C\CN)S[C@@]1(N)CF  132 ± 3
C[SiH2]CCC(C)(C)N>>C[SiH2]CC=C(C)C.N  309 ± 2
C[SiH2]CCC(C)(C)N>>C=C(C)CC[SiH2]C.N  317 ± 2
C[SiH2]CCC(C)(C)N>>C[SiH](C)CC(C)(C)N  494 ± 9
C#CC(O)F>>C#CC=O.F  195 ± 1
C#CC(O)F>>OC=C=CF  252 ± 1
C#CC(O)F>>C=C1OC1F  309 ± 2
C#CC(O)F>>C#C.O=CF  333 ± 2
NC1(OCS)CC1=O>>C=C([O-])C(=[NH2+])OCS  55 ± 2
NC1(OCS)CC1=O>>C=C(N)OCS.[C-]#[O+]  140 ± 2
NC1(OCS)CC1=O>>C=S.NC(=O)CC=O  144 ± 2
NC1(OCS)CC1=O>>N[C@]12C[C@@]1(O)SCO2  151 ± 2
NC1(OCS)CC1=O>>NC1CC(=O)SCO1  172 ± 3
NC1(OCS)CC1=O>>C=S.NC1(O)CC1=O  184 ± 2